Isomers, calculated energies in kcal/mol (electronic energies, gas phase; best shapes found; from a machine-learned potential, ±0.5 kcal/mol)

isomer,energy
C=C=C(C)N=C(C)C,0.0
C=C=C(CC)/N=C\C,5.3
C=C1C/C1=N\C(C)C,20.2

---

isomer,energy
COC(C)C(=O)F,0.0
CCOCC(=O)F,0.2
C=CC(O)(F)CO,9.3
C[C@H]1OC[C@@]1(O)F,17.2

---

isomer,energy
OCCCc1ccco1,0.0
C1=COC2(C1)CCCO2,0.3
C1=C[C@H]2OCCC[C@@H]2O1,17.9
O[C@H]1CC[C@]12C=CCO2,19.4
O[C@H]1CC[C@@]12C=CCO2,20.3
OC[C@H]1C[C@]12C=CCO2,28.3
O/C=C\C=C=CCCO,36.1

---

isomer,energy
CC(=O)CC(C)CBr,0.0
CC(=O)C(Br)C(C)C,1.1
C[C@H]1C[C@](C)(O)[C@H]1Br,15.0